Calculated reaction path (gas phase, electronic energies; from a machine-learned potential, ±0.7 kcal/mol)

CN1[C@@](Cl)(C(F)=C=S)[C@@]1(C)Cl → CN1C(=S)C(F)=C(Cl)C1(C)Cl ([1,3] shift of a group)

17
reactant, positions in Å
C 1.66 0.74 0.68
N 0.78 -0.20 0.00
C -0.52 -0.54 0.53
C -1.07 0.06 1.79
Cl -0.91 -2.26 0.42
C -0.38 0.23 -0.74
Cl -0.88 1.93 -0.73
C -0.52 -0.37 -2.08
F -1.73 -0.24 -2.65
C 0.45 -1.01 -2.70
S 1.60 -1.79 -3.39
H 2.43 1.05 -0.02
H 1.15 1.62 1.07
H 2.14 0.21 1.50
H -2.14 -0.10 1.83
H -0.87 1.13 1.84
H -0.61 -0.42 2.65

17
transition state, 22.9 kcal/mol above the reactant
C 1.64 0.62 0.17
N 0.57 -0.25 -0.28
C -0.67 -0.54 0.46
C -0.68 -0.08 1.89
Cl -1.20 -2.22 0.33
C -1.03 0.39 -0.63
Cl -1.61 1.96 -0.28
C -0.72 -0.07 -1.97
F -1.58 -0.12 -2.97
C 0.49 -0.67 -1.77
S 1.71 -1.52 -2.46
H 2.52 0.32 -0.41
H 1.41 1.67 -0.04
H 1.83 0.47 1.23
H -1.70 -0.16 2.27
H -0.36 0.96 1.98
H -0.04 -0.72 2.49

17
product, -58.5 kcal/mol relative to the reactant
C 1.79 -0.85 0.45
N 0.61 -0.41 -0.26
C -0.62 -0.09 0.42
C -0.46 0.96 1.50
Cl -1.30 -1.59 1.18
C -1.52 0.32 -0.72
Cl -3.12 0.80 -0.48
C -0.82 0.26 -1.85
F -1.24 0.55 -3.06
C 0.55 -0.21 -1.59
S 1.74 -0.40 -2.70
H 2.36 -1.50 -0.22
H 2.42 -0.01 0.74
H 1.48 -1.41 1.33
H -1.43 1.18 1.94
H -0.05 1.86 1.05
H 0.20 0.60 2.28

Changing bonds at start, saddle and product (Å; atoms numbered as listed): N2–C6 1.44, 1.76, 2.30; N2–C10 2.84, 1.55, 1.36


CC1=C(C)N(C)BCS1 → CC1=[N+](C)[BH-]=CSC1C (hydrogen shift)

21
reactant, positions in Å
C -0.69 -2.59 0.40
C -0.68 -1.08 0.40
C 0.22 -0.32 -0.25
C 1.41 -0.89 -0.97
N 0.08 1.10 -0.30
C 0.57 1.74 -1.51
B -0.57 1.84 0.70
C -1.08 1.09 1.98
S -1.95 -0.39 1.39
H -0.20 -3.00 -0.48
H -0.22 -2.99 1.29
H -1.73 -2.94 0.40
H 1.32 -0.80 -2.06
H 1.54 -1.94 -0.73
H 2.31 -0.36 -0.68
H 0.33 2.80 -1.45
H 1.64 1.62 -1.63
H 0.07 1.32 -2.39
H -0.71 3.01 0.52
H -1.81 1.67 2.54
H -0.29 0.78 2.66

21
transition state, 57.1 kcal/mol above the reactant
C -0.18 -2.42 0.96
C -0.49 -0.96 0.75
C 0.03 -0.26 -0.37
C 0.94 -0.90 -1.37
N -0.15 1.08 -0.43
C 0.40 1.82 -1.56
B -0.58 1.82 0.76
C -1.21 1.04 1.85
S -2.11 -0.43 1.30
H 0.87 -2.65 0.76
H -0.39 -2.68 2.00
H -0.80 -3.06 0.33
H 0.64 -0.64 -2.38
H 0.91 -1.98 -1.28
H 1.97 -0.57 -1.24
H 0.20 2.87 -1.41
H 1.47 1.67 -1.66
H -0.09 1.51 -2.49
H -0.26 2.97 0.81
H -1.52 1.46 2.81
H -0.11 -0.02 1.69

21
product, 25.2 kcal/mol relative to the reactant
C 0.09 -2.41 1.05
C -0.14 -0.92 1.02
C 0.18 -0.22 -0.26
C 0.55 -0.95 -1.51
N 0.16 1.10 -0.22
C 0.59 1.85 -1.39
B -0.53 1.87 0.86
C -1.64 1.19 1.53
S -1.87 -0.52 1.33
H 1.12 -2.65 0.78
H -0.09 -2.78 2.05
H -0.58 -2.94 0.37
H 0.04 -0.53 -2.38
H 0.29 -2.00 -1.44
H 1.62 -0.89 -1.70
H 0.70 2.89 -1.10
H 1.54 1.47 -1.77
H -0.16 1.79 -2.18
H -0.27 3.03 0.92
H -2.45 1.68 2.05
H 0.41 -0.41 1.82

Changing bonds at start, saddle and product (Å; atoms numbered as listed): C8–H21 1.09, 1.54, 2.61; C2–H21 2.95, 1.39, 1.10